Computed reactions, easiest found (gas phase, electronic energies; relative to separate molecules; ±1.8 kJ/mol)

reaction, barrier, reaction energy (kJ/mol)
C=C/C=C/OC.O=C/C=C\O -> CO/C=C/[C@@H]1C[C@@H](O)C=CO1 | 91 | -101
C=C/C=C/OC.O=C/C=C\O -> COC/C=C\CC(=O)/C=C\O | 132 | -123
C=C/C=C/OC.O=C/C=C\O -> C/C=C\C(OC)C(=O)/C=C\O | 135 | -126
C=C/C=C/OC.O=C/C=C\O -> COC=C=CCC(O)CC=O | 155 | -22
C=C/C=C/OC.O=C/C=C\O -> C=C[C@@H](COC)[C@@H](O)C=C=O | 183 | -56
C=C/C=C/OC.O=C/C=C\O -> C=CC(COC)C(C=O)C=O | 184 | -82
C=C/C=C/OC.O=C/C=C\O -> C=C/C=C(/OC)C(O)/C=C\O | 192 | -49
C=C/C=C/OC.O=C/C=C\O -> C=C=C[C@@H](OC)[C@H](O)CC=O | 199 | -8
C=C/C=C/OC.O=C/C=C\O -> C=CCC(OC)OC=C=CO | 217 | +47